Lowest calculated barriers found (gas phase, electronic energies; machine-learned potential, ±0.6 kcal/mol)

reactant: N[C@@H]1CC[C@@]1(F)N=O
product: N=CCC/C(F)=N/O
barrier: 22.5 kcal/mol
reaction energy: -22.6 kcal/mol